Calculated reactions and barriers (gas phase, no zero-point energy; products apart; closed-shell steps only)

CCC(=[O:1])[C@@:2](C)(Br)[C@@H:3](CC)[OH:4]>>CC/C([OH:1])=[C:2](/C)Br.CC[CH:3]=[O:4]
broken C2–C3, O4–H5; formed O1–H5
ΔE = 1.20 ± 0.03 eV; barrier 1.69 ± 0.03 eV

CCC(=[O:1])[C@@:2](C)(Br)[C@@H:3](CC)[OH:4]>>CC/C([OH:1])=[C:2](\C)Br.CC[CH:3]=[O:4]
broken C2–C3, O4–H5; formed O1–H5
ΔE = 1.04 ± 0.03 eV; barrier 1.87 ± 0.03 eV

CCC(=O)[C@@:1](C)(Br)[C@@H:2](CC)[OH:3]>>CCC(=O)[CH:1](C)Br.CC[CH:2]=[O:3]
broken C1–C2, O3–H4; formed C1–H4
ΔE = 0.67 ± 0.03 eV; barrier 3.86 ± 0.03 eV

CC[C@@H](O)[C@:2](Br)([C:1](=O)CC)[CH3:3]>>CCC(O)[C:2](Br)=[CH2:3].CC[CH:1]=O
broken C1–C2, C3–H4; formed C1–H4
ΔE = 1.39 ± 0.03 eV; barrier 3.87 ± 0.03 eV

CC1=[N:4]OC([N:2]=[CH2:1])C[CH2:3]1>>CC1=[CH:3]CC2O[N:4]1[CH2:1][NH:2]2
broken C3–H5; formed C1–N4, N2–H5
ΔE = 0.06 ± 0.03 eV; barrier 1.96 ± 0.03 eV

C=N[CH:1]1CCC(C)=[N:2][O:3]1>>C=N[C:1](CCC(C)=[NH:2])=[O:3]
broken C1–H4, N2–O3; formed N2–H4
ΔE = -1.50 ± 0.03 eV; barrier 2.44 ± 0.09 eV

C1CC([N:2]=[CH2:1])O[N:4]=C1[CH3:3]>>C1CC2O[N:4](C1=[CH2:3])[CH2:1][NH:2]2
broken C3–H5; formed C1–N4, N2–H5
ΔE = 0.24 ± 0.03 eV; barrier 2.93 ± 0.03 eV

C=NC1CCC([CH3:1])=[N:2]O1>>C=NC1CCC(=[CH2:1])[NH:2]O1
broken C1–H3; formed N2–H3
ΔE = 0.63 ± 0.03 eV; barrier 2.95 ± 0.03 eV